Computed reactions and barriers (electronic energies, gas phase; products apart; ±2 kJ/mol)

reactant: C[C:1](=[O:2])[C:3](ON)([OH:4])[Br:5]
product: C[C:1]([OH:2])([C:3](ON)=[O:4])[Br:5]
bonds: broken C3–Br5, O4–H6; formed C1–Br5, O2–H6
reaction energy: -45 kJ/mol
barrier: 72 kJ/mol

reactant: CC(=O)[C:1](ON)([OH:2])[Br:3]
product: CC(=O)[C:1](ON)=[O:2].[BrH:3]
bonds: broken C1–Br3, O2–H4; formed Br3–H4
reaction energy: +17 kJ/mol
barrier: 88 kJ/mol

reactant: CC(=O)[C:1](Br)([OH:2])[O:3]N
product: CC(=O)[C:1](Br)=[O:2].N[OH:3]
bonds: broken C1–O3, O2–H4; formed O3–H4
reaction energy: +57 kJ/mol
barrier: 207 kJ/mol

reactant: NOC(O)(Br)C([CH3:1])=[O:2]
product: NOC(O)(Br)C(=[CH2:1])[OH:2]
bonds: broken C1–H3; formed O2–H3
reaction energy: +51 kJ/mol
barrier: 325 kJ/mol